Calculated reactions and barriers (gas phase, electronic energies; relative to separate molecules; products apart, ions in contact; closed-shell steps only; from a machine-learned potential)

C/C=C(\C)C(C)[CH2:1][O:2][CH3:3] → C/C=C(\C)C(C)[CH3:1].[O:2]=[CH2:3] (loss of formaldehyde): broken C1–O2, C3–H4; formed C1–H4; barrier 3.81 ± 0.09 eV, energy change 0.38 ± 0.02 eV


S=C1OCC[C:2]1([CH3:1])[F:3] → S=C1OCC[C:2]1=[CH2:1].[FH:3] (loss of hydrogen fluoride): broken C1–H4, C2–F3; formed F3–H4; barrier 2.53 ± 0.03 eV, energy change 0.58 ± 0.02 eV

CC1(F)C[CH2:1][O:2]C1=[S:3] → CC1(F)C[CH2:1][S:3]C1=[O:2] ([1,3] shift of a group): broken C1–O2; formed C1–S3; barrier 3.53 ± 0.09 eV, energy change -0.66 ± 0.02 eV

CC1(F)C[CH2:1][O:2][C:3]1=S → CC(F)(C[CH:1]=[O:2])[CH:3]=S (rearrangement): broken C1–H4, O2–C3; formed C3–H4; barrier 3.55 ± 0.03 eV, energy change 0.63 ± 0.02 eV

CC1(F)C(=S)[O:3][CH2:2][CH2:1]1 → CC(F)(C(=S)[OH:3])[CH:1]=[CH2:2] (rearrangement): broken C1–H4, C2–O3; formed O3–H4; barrier 3.59 ± 0.03 eV, energy change 0.44 ± 0.02 eV


C[SiH](C)C(=N/[CH3:2])/C(ON)=[CH:1]\C → C[SiH](C)/C(N=[CH2:2])=C(\ON)[CH2:1]C ([1,5] hydrogen shift): broken C2–H3; formed C1–H3; barrier 1.72 ± 0.04 eV, energy change -0.04 ± 0.03 eV


C/C([SH:3])=[CH:4]\O.CC1=C2N(S1)[C:2]2=[CH2:1] → CC1=C2N(S1)[C@@H:2]2[CH2:1][C@H:4](O)C(C)=[S:3] (addition): broken S3–H5; formed C1–C4, C2–H5; barrier 0.97 ± 0.04 eV, energy change -1.61 ± 0.04 eV


N[C@@H](CF)C[C@@H:1]([OH:2])[SH:3] → NC(CF)C[CH:1]=[S:3].[OH2:2] (loss of water): broken C1–O2, S3–H4; formed O2–H4; barrier 1.52 ± 0.02 eV, energy change 0.67 ± 0.02 eV

N[C@@H](CF)C[C@@H:1]([OH:2])[SH:3] → NC(CF)C[CH:1]=[O:2].[SH2:3] (loss of hydrogen sulfide): broken C1–S3, O2–H4; formed S3–H4; barrier 2.19 ± 0.02 eV, energy change 0.56 ± 0.02 eV

N[C@H:1](C[C@@H](O)S)[CH2:2][F:3] → N[C:1](CC(O)S)=[CH2:2].[FH:3] (loss of hydrogen fluoride): broken C1–H4, C2–F3; formed F3–H4; barrier 2.88 ± 0.02 eV, energy change 0.29 ± 0.02 eV

N[C@@H](CF)[CH2:1][C@@H:2](O)[SH:3] → NC(CF)/[CH:1]=[CH:2]/O.[SH2:3] (loss of hydrogen sulfide): broken C1–H4, C2–S3; formed S3–H4; barrier 2.88 ± 0.02 eV, energy change 0.96 ± 0.02 eV


CO[C@@H](C)[C@H:1]1[CH2:2][C@H:3]1Cl → COC(C)[CH2:1][C:3](Cl)=[CH2:2] (rearrangement): broken C1–C2, C3–H4; formed C1–H4; barrier 2.98 ± 0.02 eV, energy change -0.42 ± 0.02 eV

CO[C@@H](C)[C@H:1]1[CH2:2][C@H:3]1Cl → COC(C)/[CH:1]=[C:3](/Cl)[CH3:2] (rearrangement): broken C1–C2, C3–H4; formed C2–H4; barrier 3.00 ± 0.09 eV, energy change -0.47 ± 0.02 eV


CO[C:3](C)([S:2]C#[CH:1])[NH2:4] → C(=[CH2:1])=[S:2].CO[C:3](C)=[NH:4] (fragmentation): broken S2–C3, N4–H5; formed C1–H5; barrier 0.72 ± 0.02 eV, energy change -0.29 ± 0.02 eV

C#C[S:1][C:2](C)(N)OC → C#C[S-:1].CO[C:2](C)=[NH2+] (dissociation): broken S1–C2; barrier 0.94 ± 0.02 eV, energy change 0.48 ± 0.02 eV

CO[C:3](N)([S:2]C#[CH:1])[CH3:4] → C(=[CH2:1])=[S:2].CO[C:3](N)=[CH2:4] (fragmentation): broken S2–C3, C4–H5; formed C1–H5; barrier 1.22 ± 0.03 eV, energy change 0.24 ± 0.02 eV

C#CS[C:1](C)([NH2:2])[O:3]C → C#CS[C:1](C)=[NH:2].C[OH:3] (loss of methanol): broken C1–O3, N2–H4; formed O3–H4; barrier 2.41 ± 0.02 eV, energy change 0.51 ± 0.02 eV


C/C=C/[CH:1]([NH2:2])[CH2:3]C(P)=[NH:4] → C/C=C/[CH:1]=[NH:2].PC(=[CH2:3])[NH2:4] (fragmentation): broken C1–C3, N2–H5; formed N4–H5; barrier 1.78 ± 0.03 eV, energy change 0.80 ± 0.03 eV

C/[CH:1]=[CH:2]/C(N)CC(=N)[PH2:3] → C[CH2:1][C@H:2]1[C@H](N)CC(=N)[PH:3]1 (rearrangement): broken P3–H4; formed C1–H4, C2–P3; barrier 2.99 ± 0.03 eV, energy change -0.92 ± 0.03 eV


C=C[C:1](F)([NH2:2])[O:3]C#[N:4] → C(=[O:3])=[NH:4].C=C[C:1](F)=[NH:2] (loss of isocyanic acid): broken C1–O3, N2–H5; formed N4–H5; barrier 0.46 ± 0.02 eV, energy change -0.59 ± 0.02 eV

N[C:2](F)(C=[CH2:1])[O:3]C#[N:4] → N/[C:2](F)=C/[CH2:1][N:4]=C=[O:3] ([3,3] sigmatropic shift): broken C2–O3; formed C1–N4; barrier 0.55 ± 0.02 eV, energy change -0.85 ± 0.02 eV

C=C[C:1](OC#N)([NH2:2])[F:3] → C=C[C:1](OC#N)=[NH:2].[FH:3] (loss of hydrogen fluoride): broken C1–F3, N2–H4; formed F3–H4; barrier 2.06 ± 0.02 eV, energy change 0.43 ± 0.02 eV


C1CC(=[S:3])[NH:4]N1.CP1=[CH:1][C:2]=1[SiH3] → CP1[C@H:1]([S:3]C2=[N:4]NCC2)[C@H:2]1[SiH3] (addition): broken N4–H5; formed C1–S3, C2–H5; barrier 0.63 ± 0.03 eV, energy change -1.48 ± 0.03 eV


N#CC1=N[N:1]2C[CH:2]2[CH2:3]1 → N#CC1=[CH:3][CH2:2]C[N:1]=N1 (rearrangement): broken N1–C2, C3–H4; formed C2–H4; barrier 1.97 ± 0.02 eV, energy change -0.32 ± 0.02 eV

N#CC1=N[N:1]2[CH2:2][CH:3]2[CH2:4]1 → N#CC(/N=[N:1]\[CH:3]=[CH2:2])=[CH2:4] (rearrangement): broken N1–C2, C3–C4; barrier 2.21 ± 0.03 eV, energy change 0.74 ± 0.02 eV

N#C[C:1]1=N[N:2]2C[CH:3]2[CH2:4]1 → N#C[CH:1]1N=[N:2]C[CH:3]=[CH:4]1 (rearrangement): broken N2–C3, C4–H5; formed C1–H5; barrier 2.36 ± 0.02 eV, energy change -0.22 ± 0.02 eV


C1ON=C1[CH:2]=[CH2:1].ON/[CH:4]=C/[OH:3] → ON[C@@H:4](C=[O:3])[C@H:2](C1=NOC1)[CH3:1] (addition): broken O3–H5; formed C1–H5, C2–C4; barrier 1.02 ± 0.03 eV, energy change -1.39 ± 0.03 eV

C1ON=C1[CH:2]=[CH2:1].ON/[CH:4]=C/[OH:3] → ON[CH:4](C=[O:3])[CH2:1][CH2:2]C1=NOC1 (addition): broken O3–H5; formed C1–C4, C2–H5; barrier 1.18 ± 0.03 eV, energy change -1.38 ± 0.03 eV